Computed reactions and their energies (gas phase, electronic energies; products apart; ±0.8 kcal/mol)

product, reaction energy (kcal/mol)

C[C@@H](O)CC(=S)C(=O)[C@@H](C)O
C=C(S)C(=O)C(C)O.CC=O	+16
C[C@@H]1CC(=S)[C@@](O)([C@@H](C)O)O1	-7
C[C@@H]1C[C@](S)(C(=O)[C@@H](C)O)O1	+8
C[C@@H](O)C[C@]1([C@@H](C)O)SC1=O	+2
C=C(S)C(=O)C(C)O.C=CO	+25
C/C=C/C(=S)C(=O)C(C)O.O	+11
C=CC(=O)C(=S)CC(C)O.O	+15

* * *

C/C=C(\C)[C@@H](N)O[C@@H](O)CF
C/C=C(\C)C=N.OC(O)CF	+11
C/C=C(\C)C(N)O.O=CCF	+16
C/C=C(\C)C(N)OC=O.CF	+6